Computed reactions, easiest found (gas phase, no zero-point energy; ±3 kJ/mol)

CC(=O)[OH+]C[Si](C)(C)C
- CC[Si](C)(C)/[O+]=C(/C)O: barrier 68 kJ/mol, ΔE = -227 kJ/mol
- CC(=[OH+])OC[Si](C)(C)C: barrier 129 kJ/mol, ΔE = -79 kJ/mol
- C=C(O)[OH+]C[Si](C)(C)C: barrier 351 kJ/mol, ΔE = 87 kJ/mol